Lowest calculated barriers found (electronic energies, gas phase; reactants and products apart; closed-shell steps only)

product, barrier, reaction energy (kcal/mol)

CCO/N=C(\C)C1=CC1
C=C.CC(N=O)C1=CC1	68.2 ± 0.7	41.0 ± 0.6
CCONC(C)=C1C=C1	73.4 ± 0.6	24.3 ± 0.6
C=C(N=O)C1=CC1.CC	79.4 ± 2.1	32.6 ± 0.6
O=C(O)C[C@H]1[C@@H]2C=C[C@@H]21
O=C(O)CC1C=CC=C1	29.9 ± 2.2	-46.2 ± 0.4
O=C(O)CC1=CCC=C1	70.9 ± 0.4	-47.5 ± 0.4
O=C(O)/C=C\C1C=CC1	72.3 ± 0.4	-17.2 ± 0.4
C[C@@H]1[C@H]2C=C[C@@H]12.O=C=O	77.4 ± 0.4	-5.7 ± 0.4
CB1CNC1.S=C1CC=NN1
CB1CNCC(=S)C/C=N\N1	11.7 ± 0.8	-39.4 ± 0.8
CC1(F)OCS1.C[Si](C)(S)CN
CC1(NC[Si](C)(C)S)OCS1.F	55.7 ± 0.9	-5.7 ± 0.8
CC(F)=S.CCO[Si](C)(S)CN	76.5 ± 0.9	-30.7 ± 0.8
CC#C[C@@](C)(N)[C@H](C)Br
Br.C=CC(C)(N)C#CC	51.9 ± 0.6	23.9 ± 0.7
CC1=[C-][C@](C)([C@H](C)Br)[NH2+]1	61.5 ± 0.6	58.6 ± 0.6
C=CBr.CC=C=C(C)N	65.3 ± 0.7	29.2 ± 0.6
C#CC.CC(=N)C(C)Br	76.3 ± 0.6	19.6 ± 0.7
C#CC.C=C(N)C(C)Br	76.9 ± 0.6	22.1 ± 0.6
C=C(C#CC)C(C)Br.N	77.8 ± 0.6	14.8 ± 0.6
CC#CC(C)=N.CCBr	105.0 ± 0.7	16.9 ± 0.6
NC(N)NC=S.O=C/C=C/CS
N[C@@H](NC=S)N[C@H](/C=C\O)CS	13.8 ± 0.8	-13.2 ± 0.8
NC(N)N[C@@H](S)[C@@H](C=O)/C=C\S	32.6 ± 0.8	-2.9 ± 0.8
N[C@@H](NC=S)N[C@@H](O)/C=C/CS	35.4 ± 0.8	-10.5 ± 0.8
Nc1ccc(CC(=O)/C=C\O)cc1
Nc1ccc(C/C(O)=C/C=O)cc1	4.4 ± 0.9	0.1 ± 0.9
C=C1C=CC(N)=C[C@@H]1[C@H](O)C=C=O	65.0 ± 0.9	47.1 ± 0.9
N=C1C=CC(CC(=O)/C=C\O)=CC1	81.9 ± 0.9	27.1 ± 0.9
FC1[BH2-][NH2+]C1.ON1NN1
ON1NN1[BH-]1[NH2+]CC1F.[H][H]	62.8 ± 0.7	-7.0 ± 0.6
C=CC(O)CNO
C/C=C\O.C=NO	46.3 ± 0.5	10.1 ± 0.5
C=CC=O.C=N.O	51.5 ± 0.5	-8.1 ± 0.5
C=CC(O)C=N.O	62.7 ± 0.5	-26.0 ± 0.5
OC1CCONC1	69.5 ± 0.5	-11.8 ± 0.5
C[C@@H]1[C@H](O)CN1O	82.0 ± 0.6	1.5 ± 0.5
O=CC1=NOCC=C1
C=C/C=C(/C=O)N=O	31.8 ± 0.6	22.3 ± 0.6
O=CC1=CC=CON1	49.9 ± 0.6	6.2 ± 0.6
N=C(C=O)/C=C\C=O	57.6 ± 2.1	-22.4 ± 0.6
O=CC1=CCC2ON12	63.5 ± 0.6	13.9 ± 0.6
[C-]#[O+].[C]1C=CCON1	67.3 ± 0.6	38.8 ± 0.6
O=CC1=NC1/C=C\O	80.5 ± 2.1	7.6 ± 0.6
CC/C(Cl)=C(\S)CS
CC[C@@H](Cl)[C@]1(S)CS1	55.6 ± 0.6	-1.3 ± 0.6
CCC(Cl)C(=S)CS	59.0 ± 0.6	-0.5 ± 0.6
C/C=C(/Cl)C(=S)CS.[H][H]	60.7 ± 0.6	35.9 ± 0.6
C.C=C(Cl)C(=S)CS	66.9 ± 0.6	21.1 ± 0.6
CC=C=C(S)CS.Cl	67.8 ± 0.6	32.3 ± 0.6
C=C(S)/C(Cl)=C/C.S	67.8 ± 0.6	21.9 ± 0.6
CCC(Cl)=C=CS.S	87.7 ± 0.6	35.9 ± 0.6
CS/C(O)=C\C(C)=O
C[SH+]/C([O-])=C\C(C)=O	36.1 ± 0.6	16.2 ± 0.6
CSC(=O)CC(C)=O	44.6 ± 0.6	-16.6 ± 0.6
CO/C(C)=C\C(O)=S	58.3 ± 0.6	7.1 ± 0.6
CSC(O)=C=C(C)O	58.9 ± 0.6	26.6 ± 0.6
C=C(O)/C=C(/O)SC	65.1 ± 0.6	14.0 ± 0.6
CC(=O)C(C)C(O)=S	74.5 ± 2.1	-13.5 ± 0.6